Reactions found by calculation (gas phase, electronic energies; products apart; closed-shell steps only; from a machine-learned potential)

reactant: CC[CH:1](C(C)(C)C)[S:2][CH3:3]
product: CC[CH2:1]C(C)(C)C.[S:2]=[CH2:3]
bonds: broken C1–S2, C3–H4; formed C1–H4
barrier: 72.1 ± 2.1 kcal/mol
reaction energy: 25.1 ± 0.6 kcal/mol


reactant: C[C@@]1([OH:1])CC[C@H]2[C@@H]1[CH2:3][SiH2:2]2
product: C[C@@]12CC[C@@H]([C@@H]1[CH3:3])[SiH2:2][O:1]2
bonds: broken O1–H4, Si2–C3; formed O1–Si2, C3–H4
barrier: 43.6 ± 0.6 kcal/mol
reaction energy: -36.6 ± 0.6 kcal/mol

reactant: C[C@@]1([OH:1])CC[C@H:2]2[C@@H]1C[SiH2:3]2
product: C[C@@]12CC[CH2:2][C@@H]1C[SiH2:3][O:1]2
bonds: broken O1–H4, C2–Si3; formed O1–Si3, C2–H4
barrier: 49.2 ± 0.6 kcal/mol
reaction energy: -42.4 ± 0.6 kcal/mol

reactant: C[C@@:1]1([OH:2])CC[C@@H]2[SiH2]C[C@@H:3]21
product: C[C:1](CCC1[SiH2]C[CH2:3]1)=[O:2]
bonds: broken C1–C3, O2–H4; formed C3–H4
barrier: 80.3 ± 0.6 kcal/mol
reaction energy: 4.4 ± 0.6 kcal/mol

reactant: C[C@:1]1([OH:2])[C@H]2C[SiH2][C@H]2C[CH2:3]1
product: C[C:1]([C@H]1C[SiH2][C@H]1C[CH3:3])=[O:2]
bonds: broken C1–C3, O2–H4; formed C3–H4
barrier: 83.0 ± 0.6 kcal/mol
reaction energy: 4.0 ± 0.6 kcal/mol

reactant: C1C[C@@:2]([CH3:1])([OH:3])[C@H]2C[SiH2][C@@H]12
product: C1C[C:2](=[O:3])[C@H]2C[SiH2][C@@H]12.[CH4:1]
bonds: broken C1–C2, O3–H4; formed C1–H4
barrier: 86.7 ± 0.7 kcal/mol
reaction energy: 8.4 ± 0.6 kcal/mol